Computed reactions and barriers (electronic energies, gas phase; reactants and products apart; closed-shell steps only)

reactant: C/[C:3](=C/[OH:4])O[CH:2]=[CH2:1]
product: C[C@@:3]1(C=[O:4])O[C@@H:2]1[CH3:1]
bonds: broken O4–H5; formed C1–H5, C2–C3
barrier: 147 ± 1 kJ/mol
reaction energy: -29 ± 1 kJ/mol

reactant: O/C=[C:3](\[O:2]C=[CH2:1])[CH3:4]
product: C([CH3:1])=[O:2].OC=[C:3]=[CH2:4]
bonds: broken O2–C3, C4–H5; formed C1–H5
barrier: 242 ± 1 kJ/mol
reaction energy: +99 ± 1 kJ/mol

reactant: C=[CH:1][O:2]/C(C)=C\[OH:3]
product: C=[CH2:1].CC(C=[O:3])=[O:2]
bonds: broken C1–O2, O3–H4; formed C1–H4
barrier: 283 ± 8 kJ/mol
reaction energy: +7 ± 1 kJ/mol

reactant: CS/C(=C\[CH3:1])C(CCCF)=[O:2]
product: CS/C(C=[CH2:1])=C(\CCCF)[OH:2]
bonds: broken C1–H3; formed O2–H3
barrier: 280 ± 3 kJ/mol
reaction energy: +43 ± 3 kJ/mol

reactant: O=C(CCCF)/C(=C/[CH3:1])[S:2][CH3:3]
product: O=C(CCCF)C(C=[CH2:1])=[S:2].[CH4:3]
bonds: broken C1–H4, S2–C3; formed C3–H4
barrier: 287 ± 3 kJ/mol
reaction energy: +80 ± 3 kJ/mol

reactant: C/[CH:1]=C(\S[CH3:2])C(=O)CCCF
product: C[CH2:1]/C([S+]=[CH2:2])=C(\[O-])CCCF
bonds: broken C2–H3; formed C1–H3
barrier: 329 ± 9 kJ/mol
reaction energy: +109 ± 3 kJ/mol

reactant: C[C:1](C#CCN)([NH2:2])[OH:3]
product: C[C:1](C#CCN)=[O:3].[NH3:2]
bonds: broken C1–N2, O3–H4; formed N2–H4
barrier: 176 ± 2 kJ/mol
reaction energy: +26 ± 2 kJ/mol

reactant: C[C:1](C#CCN)([NH2:2])[OH:3]
product: C[C:1](C#CCN)=[NH:2].[OH2:3]
bonds: broken C1–O3, N2–H4; formed O3–H4
barrier: 219 ± 2 kJ/mol
reaction energy: +36 ± 2 kJ/mol

reactant: C[C:1](N)([OH:2])[C:3]#CCN
product: C[C:1](N)=[O:2].NCC#[CH:3]
bonds: broken C1–C3, O2–H4; formed C3–H4
barrier: 230 ± 2 kJ/mol
reaction energy: -9 ± 2 kJ/mol

reactant: CC(O)(C#[C:2]CN)[NH2:1]
product: CC1(O)[C-]=[C:2](CN)[NH2+:1]1
bonds: formed N1–C2
barrier: 232 ± 2 kJ/mol
reaction energy: +190 ± 2 kJ/mol

reactant: C[C:1](N)(C#C[CH2:3]N)[OH:2]
product: C[C:1](N)=C=C=[CH:3]N.[OH2:2]
bonds: broken C1–O2, C3–H4; formed O2–H4
barrier: 278 ± 2 kJ/mol
reaction energy: +65 ± 2 kJ/mol

reactant: C[C:1](O)([NH2:2])[C:3]#CCN
product: C[C:1](O)=[NH:2].NCC#[CH:3]
bonds: broken C1–C3, N2–H4; formed C3–H4
barrier: 286 ± 2 kJ/mol
reaction energy: +35 ± 2 kJ/mol

reactant: C=C1ON(C)C1=[C:1]=O.CSCC(N)=[CH2:2]
product: C=C1ON(C)/C1=[C:1](\[O-])[CH2:2]C(=[NH2+])CSC
bonds: formed C1–C2
barrier: 44 ± 4 kJ/mol
reaction energy: -71 ± 4 kJ/mol

reactant: O=[C:3](C([SiH3])=[CH2:4])[CH2:2]C=[CH2:1]
product: O=[C:3]=C([SiH3])[CH2:4][CH2:1]C=[CH2:2]
bonds: broken C2–C3; formed C1–C4
barrier: 146 ± 2 kJ/mol
reaction energy: -5 ± 2 kJ/mol

reactant: C=C(C(=O)C[CH:2]=[CH2:1])[SiH3:3]
product: C=C1C(=O)C[CH:2]([CH3:1])[SiH2:3]1
bonds: broken Si3–H4; formed C1–H4, C2–Si3
barrier: 243 ± 3 kJ/mol
reaction energy: -91 ± 2 kJ/mol

reactant: O=C([CH2:2]C=[CH2:1])[C:3]([SiH3])=[CH2:4]
product: O=C1[CH:2]=C[CH2:1][C:3]1([SiH3])[CH3:4]
bonds: broken C2–H5; formed C1–C3, C4–H5
barrier: 270 ± 3 kJ/mol
reaction energy: -96 ± 2 kJ/mol

reactant: C=[CH:1][CH2:2][C:3](=O)C([SiH3])=[CH2:4]
product: C=[C:1]=[CH2:2].O=[C:3]=C([SiH3])[CH3:4]
bonds: broken C1–H5, C2–C3; formed C4–H5
barrier: 303 ± 2 kJ/mol
reaction energy: +139 ± 2 kJ/mol

reactant: C[C:1]1=NC(F)=C(C=O)[CH:2]1O
product: C[CH:1]1N=C(F)C(C=O)=[C:2]1O
bonds: broken C2–H3; formed C1–H3
barrier: 81 ± 3 kJ/mol
reaction energy: -64 ± 3 kJ/mol

reactant: CC1=NC(F)=[C:1](C=O)[CH:2]1O
product: CC1=[C:2](O)[CH:1](C=O)C(F)=N1
bonds: broken C2–H3; formed C1–H3
barrier: 140 ± 3 kJ/mol
reaction energy: +8 ± 3 kJ/mol

reactant: C[C:1]1=NC(F)=C(C=O)[CH:2]1[OH:3]
product: C[C:1]1([OH:3])N=C(F)C(C=O)=[CH:2]1
bonds: broken C2–O3; formed C1–O3
barrier: 144 ± 3 kJ/mol
reaction energy: -3 ± 3 kJ/mol

reactant: O=C[C:2]1=C(F)N=C([CH3:1])C1O
product: O=C[C@@H:2]1C(F)=NC(=[CH2:1])[C@H]1O
bonds: broken C1–H3; formed C2–H3
barrier: 290 ± 3 kJ/mol
reaction energy: +21 ± 3 kJ/mol

reactant: CP(C)/N=C/[SH:1].FC[CH:2](Br)[Cl:3]
product: CP(C)/N=C/[S:1][CH:2](Br)CF.[ClH:3]
bonds: broken S1–H4, C2–Cl3; formed S1–C2, H4–Cl3
barrier: 263 ± 3 kJ/mol
reaction energy: -35 ± 3 kJ/mol

reactant: F/C(=C/C(Br)=[CH2:1])[NH2:2]
product: FC(/C=C(/Br)[CH3:1])=[NH:2]
bonds: broken N2–H3; formed C1–H3
barrier: 107 ± 2 kJ/mol
reaction energy: -36 ± 2 kJ/mol

reactant: N/[C:2](F)=C\C(Br)=[CH2:1]
product: N[C:2]1(F)C=C(Br)[CH2:1]1
bonds: formed C1–C2
barrier: 197 ± 2 kJ/mol
reaction energy: +31 ± 2 kJ/mol

reactant: C=C(Br)/C=[C:1](\[NH2:2])[F:3]
product: C=C(Br)C=[C:1]=[NH:2].[FH:3]
bonds: broken C1–F3, N2–H4; formed F3–H4
barrier: 255 ± 2 kJ/mol
reaction energy: +87 ± 2 kJ/mol

reactant: C=C(Br)/[CH:1]=[C:2](\N)[F:3]
product: C=C(Br)[C:1]#[C:2]N.[FH:3]
bonds: broken C1–H4, C2–F3; formed F3–H4
barrier: 282 ± 2 kJ/mol
reaction energy: +144 ± 2 kJ/mol